Calculated reactions, lowest barriers found (gas phase, electronic energies; products apart; closed-shell steps only; ±1.8 kJ/mol)

**CCOPNC**
* CC[NH+](C)P[O-], reaction energy +41 kJ/mol, barrier 275 kJ/mol
* CC=O.CNP, reaction energy +124 kJ/mol, barrier 276 kJ/mol
* CCO[P-][NH2+]C, reaction energy +167 kJ/mol, barrier 277 kJ/mol
* C=C.CNPO, reaction energy +70 kJ/mol, barrier 286 kJ/mol